Easiest calculated reactions found for O=C1C=C(F)C(=O)N1, by partner (gas phase, electronic energies; reactants and products apart; from a machine-learned potential)

barrier and reaction energy in kcal/mol
formaldehyde oxide → O=C1N=C(OCOO)C=C1F   -11 ± 1   -30 ± 1
formonitrile oxide → O=C1NC(=O)[C@@]2(F)ON=C[C@@H]12   11 ± 1   -49 ± 1
hydrazine → NN.O=C1N=C(O)C=C1F   14 ± 1   19 ± 1
1,3-butadiene → O=C1NC(=O)[C@@]2(F)CC=CC[C@@H]12   18 ± 1   -47 ± 1
hydrogen bromide → O=C1NC(O)(Br)C=C1F   18 ± 1   3 ± 1
phosphaethene → O=C1NC(=O)[C@@]2(F)PC[C@@H]12   23 ± 2   -32 ± 1
methyl vinyl ether → COC(C)OC1=NC(=O)C(F)=C1   33 ± 1   -2 ± 1
hydrogen sulfide → O=C1C=C(F)C(O)(S)N1   36 ± 1   1 ± 1
methanethiol → CSC1(O)C=C(F)C(=O)N1   37 ± 1   -1 ± 1
ammonia → NC1(O)NC(=O)C=C1F   37 ± 1   -2 ± 1